Easiest computed reactions found for C#CCO, by partner (gas phase, electronic energies; reactants and products apart; closed-shell steps only; machine-learned potential)

| partner | products | barrier (kcal/mol) | reaction energy (kcal/mol) |
|---|---|---|---|
| ozone | OCC1=COOO1 | 5.8 ± 0.3 | -64.2 ± 0.3 |
| furan | OCC1=C[C@H]2C=C[C@@H]1O2 | 25.9 ± 0.4 | -14.5 ± 0.4 |
| phenol | C=C(CO)C1C=CC=CC1=O | 31.9 ± 0.4 | -20.6 ± 0.5 |
| aniline | N[C@@]12C=C[C@@H](C=C1)C=C2CO | 36.3 ± 0.8 | -5.3 ± 0.8 |
| hydrogen fluoride | C=C(F)CO | 43.4 ± 0.3 | -28.4 ± 0.4 |
| ethanol | C=C(CO)OCC | 45.8 ± 0.3 | -37.3 ± 0.3 |
| phosphine | C=C(P)CO | 46.3 ± 0.4 | -40.0 ± 0.4 |
| methanethiol | C=C(CO)SC | 47.3 ± 0.4 | -39.5 ± 0.4 |
| hydrogen sulfide | C=C(S)CO | 51.8 ± 0.4 | -37.1 ± 0.3 |
| hydrazine | C#C.NNCO | 77.7 ± 0.4 | -1.3 ± 0.4 |